Calculated reaction energies (gas phase, electronic energies; products apart; machine-learned potential)

FC1=C[C@H]2CO[C@H:1]([CH2:2]2)[S:3]1 → F/C(=C/C1CO[CH:1]=[CH:2]1)[SH:3] (rearrangement): broken C1–S3, C2–H4; formed S3–H4; ΔE = 0.81 ± 0.03 eV

FC1=C[C@H:1]2CO[C@H:2]([CH2:3]2)[S:4]1 → FC(/C=[CH:1]\CO[CH:2]=[CH2:3])=[S:4] (rearrangement): broken C1–C3, C2–S4; ΔE = 1.07 ± 0.03 eV

FC1=[CH:1][C@H]2CO[C@H:2](C2)[S:3]1 → FC([C@@H:1]1[C@H]2CO[C@@H:2]1C2)=[S:3] ([1,3] shift of a group): broken C2–S3; formed C1–C2; ΔE = 1.04 ± 0.03 eV

FC1=[CH:1][C@H]2CO[C@H:2]([CH2:3]2)[S:4]1 → FC([CH2:1]C1CO[CH:2]=[CH:3]1)=[S:4] (rearrangement): broken C2–S4, C3–H5; formed C1–H5; ΔE = 0.37 ± 0.03 eV

FC1=[CH:1][C@@H]2C[C@@H:4]([O:3][CH2:2]2)[S:5]1 → FC([C@@H:1]1[C@H](C[CH:4]=[O:3])[CH2:2]1)=[S:5] (rearrangement): broken C2–O3, C4–S5; formed C1–C2; ΔE = 0.58 ± 0.03 eV

FC1=C[C@H]2C[O:1][C@@H:2](S1)[CH2:3]2 → FC1=CC(C[OH:1])[CH:3]=[CH:2]S1 (rearrangement): broken O1–C2, C3–H4; formed O1–H4; ΔE = 0.31 ± 0.03 eV

---

CCN=[C:2]=C(C)N=C=[CH:1]C → CC/N=[C:2]1/[C-](C)[N+]#C[CH:1]1C (ring closure (ring of 5)): formed C1–C2; ΔE = 0.90 ± 0.09 eV

CCN=[C:2]=C(C)N=C=C[CH3:1] → CC/N=[CH:2]/[C-](C)[N+]#CC=[CH2:1] ([1,6] hydrogen shift): broken C1–H3; formed C2–H3; ΔE = 0.26 ± 0.03 eV

---

CO/C(=C(\C)C=[C:2]=CCl)[NH2:1] → COC(/C(C)=C\[CH:2]=C\Cl)=[NH:1] ([1,5] hydrogen shift): broken N1–H3; formed C2–H3; ΔE = -1.17 ± 0.03 eV

---

C[C:1]1(N=N)[CH2:2]C(F)=C[NH:3][O:4]1 → C[C:1](N=N)=[O:4].FC(C=[NH:3])=[CH2:2] (retro-[4+2] cycloaddition): broken C1–C2, N3–O4; ΔE = -0.62 ± 0.03 eV

CC1([N:1]=[NH:2])C[C:3](F)=C[NH:4]O1 → C[C@@]12C[C@@:3](F)(C=[N:4]O1)[N:1]2[NH2:2] (rearrangement): broken N4–H5; formed N1–C3, N2–H5; ΔE = -0.31 ± 0.03 eV

C[C:1]1(N=N)[CH2:2]C(F)=CN[O:3]1 → C/[C:1](N=N)=[CH:2]/C(F)=C\N[OH:3] (rearrangement): broken C1–O3, C2–H4; formed O3–H4; ΔE = 0.65 ± 0.03 eV